Calculated reaction energies (electronic energies, gas phase; reactants and products apart)

**C/N=C1\CC1=O.C1=CNCCC1**

| product | reaction energy (kJ/mol) |
|---|---|
| C=N[C@@]1([C@H]2CCCNC2)CC1=O | -132 ± 4 |
| C=N[C@@]1([C@H]2CCCCN2)CC1=O | -136 ± 4 |
| CN1C2=C(C2)O[C@@H]2NCCC[C@@H]21 | -26 ± 4 |

**C=NCCC1(C)OCO1**

| product | reaction energy (kJ/mol) |
|---|---|
| C=NCCC(C)=O.C=O | -7 ± 3 |

**S=C1N2CC12S**

| product | reaction energy (kJ/mol) |
|---|---|
| C=C(S)N=C=S | -180 ± 2 |
| S=C1CN=C1S | -93 ± 2 |
| S=C1CNC1=S | -129 ± 2 |
| C=NC(S)=C=S | -72 ± 2 |
| S=C=NCC=S | -167 ± 2 |
| S=C1N=CC1S | -76 ± 2 |

**C=C(O)N(N)C1C(C)=C1F**

| product | reaction energy (kJ/mol) |
|---|---|
| CC1=CC1(F)C/C(O)=N/N | -124 ± 3 |
| C=C([O-])[NH+](N)C1C(C)=C1F | 70 ± 3 |
| CC(=O)N(N)C1C(C)=C1F | -92 ± 3 |
| C=C1O[C@@]2(F)[C@H](C)[C@H]2N1N | -127 ± 3 |

**C=CO[C@@]1(C)CCN[C@]1(C)Cl**

| product | reaction energy (kJ/mol) |
|---|---|
| C=COC1(C)CCN=C1C.Cl | 43 ± 3 |
| C=COC1(C)CCNC1=C.Cl | 86 ± 3 |
| C=CO[C@]1(C)NCC[C@@]1(C)Cl | 0 ± 3 |
| C=C1CCNC1(C)Cl.CC=O | 24 ± 3 |
| C#C.C[C@]1(O)CCN[C@]1(C)Cl | 131 ± 3 |
| C[C@@H]1O[C@@]2(C)C[C@@H]1N[C@]2(C)Cl | -71 ± 3 |

**CC1(S)[BH2-][S+]1CN**

| product | reaction energy (kJ/mol) |
|---|---|
| CC(S)[BH2-]SC=[NH2+] | -39 ± 2 |
| C=C(S)[BH2-][SH+]CN | 50 ± 2 |
| BSCN.CC=S | 32 ± 2 |